Lowest calculated barriers found (electronic energies, gas phase; reactants and products apart)

reaction, barrier, reaction energy (kcal/mol)
CC1BCC=C1.NCn1o[nH]ssc1=O>>CC1=C[C@@H]([C@]2(O)SSNON2CN)CB1,28.8 ± 1.1,-19.2 ± 1.1
CC(N)=O.F>>CC(N)(O)F,25.8 ± 0.3,1.2 ± 0.3
C=COC1(C)OCC1=C>>CC1=C(CCC=O)CO1,34.0 ± 0.4,-10.2 ± 0.4
C=COC1(C)OCC1=C>>C=C1COC1=C.CC=O,46.0 ± 0.4,10.7 ± 0.4
C=COC1(C)OCC1=C>>C=C=O.CC1=C(C)OC1,48.9 ± 0.4,10.5 ± 0.4
C=COC1(C)OCC1=C>>C=C=C.C=COC(C)=O,49.6 ± 2.0,0.8 ± 0.4
C=COC1(C)OCC1=C>>C=COC(=C)C(=C)CO,55.9 ± 0.4,-5.1 ± 0.4
C=C1CC1N=S.O=CC1CPC1>>O[C@@H](CC1=C[C@H]1N=S)C1CPC1,40.0 ± 2.2,-9.5 ± 2.2
C=C1CC1N=S.O=CC1CPC1>>S=NC1C=C1COCC1CPC1,52.4 ± 2.2,5.3 ± 2.2
CS.NC(=O)CCCO>>CSC(N)(O)CCCO,36.5 ± 0.6,6.6 ± 0.6
CS.NC(=O)CCCO>>CSC(=O)CCCO.N,40.1 ± 0.6,3.0 ± 0.6
CS.NC(=O)CCCO>>CSCCCC(N)=O.O,69.5 ± 0.6,-10.1 ± 0.6
C=CC(=C)OC.CC(=O)NB(O)O>>COC1=CCOC(C)(NB(O)O)C1,37.4 ± 0.9,1.4 ± 0.9
C=CC(=C)OC.CC(=O)NB(O)O>>C=CC(C)(OC)OB(O)NC(C)=O,41.5 ± 0.9,-9.6 ± 0.9
C=CC(=C)OC.CC(=O)NB(O)O>>C=C=C(COC(C)NB(O)O)OC,77.9 ± 1.0,35.5 ± 0.9
SC1NC2=COCN1O2>>C=NC(S)NC(=O)C=O,7.9 ± 0.7,-83.2 ± 0.7
SC1NC2=COCN1O2>>S=CNC1=COCNO1,29.8 ± 0.6,-37.8 ± 0.7
CC(=O)Nc1ccco1.F>>CC(O)(F)Nc1ccco1,28.7 ± 0.7,2.3 ± 0.7
CC(=O)Nc1ccco1.F>>CC(=O)F.Nc1ccco1,36.8 ± 0.7,7.1 ± 0.7
CC(=O)Nc1ccco1.F>>CC(=O)NC1(F)C=CCO1,37.9 ± 0.7,-2.9 ± 0.7
CC(=O)Nc1ccco1.F>>CC(=O)NC1(F)CC=CO1,39.4 ± 0.7,-5.2 ± 0.7
CC(=O)Nc1ccco1.F>>CC(=O)NC1=CCC(F)O1,49.2 ± 0.7,-5.2 ± 0.7
CC(=O)Nc1ccco1.F>>CC(=O)N[C@@H]1C=C[C@@H](F)O1,50.0 ± 0.7,-0.5 ± 0.7
CC(=O)Nc1ccco1.F>>CC(=O)N[C@@H]1OC=C[C@H]1F,50.0 ± 0.7,3.7 ± 0.7
C/N=C(/O)OC=O>>CN=C=O.O=CO,13.3 ± 0.5,-5.5 ± 0.5
C/N=C(/O)OC=O>>CNC(=O)OC=O,35.3 ± 0.5,-18.8 ± 0.5
C/N=C(/O)OC=O>>C=NC(=O)O.C=O,51.5 ± 0.6,20.5 ± 0.5
CC(=O)NOC(C)=O.Cl>>CC(=O)Cl.CC(=O)NO,27.9 ± 0.6,7.8 ± 0.6
CC1=C(C)N(C)C(C=N)NS1>>CC1=C(C)N(C)C(NC=N)S1,54.0 ± 1.0,-19.7 ± 0.8
CC1=C(C)N(C)C(C=N)NS1>>C/N=C(\C)C(C)S/N=C\C=N,55.1 ± 0.8,5.0 ± 0.8
CC1=C(C)N(C)C(C=N)NS1>>CC1=C(C)N(C)/C(=C/N)NS1,74.0 ± 0.8,0.1 ± 0.8
CC(C)[C@@H](C)C(=S)[C@H](C)O>>C/C=C(\S)C(C)O.C=CC,53.9 ± 0.7,27.7 ± 0.7
CC(C)[C@@H](C)C(=S)[C@H](C)O>>CC(C)[C@@H]1S[C@@]1(C)[C@H](C)O,59.7 ± 2.1,-3.8 ± 0.7
CC(C)[C@@H](C)C(=S)[C@H](C)O>>C/C(=C(/S)C(C)O)C(C)C,64.4 ± 0.7,6.3 ± 0.7
CC(C)[C@@H](C)C(=S)[C@H](C)O>>C=CC(C)C.CC(O)C=S,67.9 ± 0.7,29.3 ± 0.7
CC(C)[C@@H](C)C(=S)[C@H](C)O>>C=CO.CC(C)C(C)C=S,68.6 ± 0.7,29.5 ± 0.7
CC(C)[C@@H](C)C(=S)[C@H](C)O>>C=CC(=S)C(C)C(C)C.O,72.8 ± 0.7,14.9 ± 0.7